[R]C1CN1: calculated barriers for 12 substituents R (gas phase, no zero-point energy; closed-shell steps only; lowest routes found)

R = methoxy: COC1CN1 → COCC=N

barrier, kcal/mol
c1csc(C2CN2)c1 → N=CCc1cccs1: 53 ± 2
c1coc(C2CN2)c1 → N=CCc1ccco1: 53 ± 2
COc1ccc(C2CN2)cc1 → COc1ccc(CC=N)cc1: 55 ± 2
c1ccc(C2CN2)cc1 → N=CCc1ccccc1: 55 ± 2
Clc1ccc(C2CN2)cc1 → N=CCc1ccc(Cl)cc1: 56 ± 2
Fc1ccc(C2CN2)cc1 → N=CCc1ccc(F)cc1: 56 ± 2
FC(F)(F)c1ccc(C2CN2)cc1 → N=CCc1ccc(C(F)(F)F)cc1: 56 ± 2
SC1CN1 → N=CCS: 56 ± 2
CSC1CN1 → CSCC=N: 57 ± 2
COC1CN1 → COCC=N: 61 ± 2
C1CC(C2CN2)C1 → N=CCC1CCC1: 61 ± 2
CC1CN1 → CCC=N: 62 ± 2